Computed reactions and their energies (gas phase, electronic energies; machine-learned potential, ±2 kcal/mol)

From C=CC1=C=CC=N1

| product | reaction energy (kcal/mol) |
|---|---|
| C1=NC2=CCC2=C1 | -32.6 |
| C=CC1=C=C[C]N1 | 16.6 |
| C=CC1=NC=C=C1 | 1.7 |

* * *

From S=NS[Si]1(Cl)C=NC1

| product | reaction energy (kcal/mol) |
|---|---|
| SN1S[Si@@]2(Cl)C=N[C@@H]12 | 1.2 |